Computed reactant, transition state and product (gas phase, no zero-point energy; ±0.6 kcal/mol)

CC/C=C(/F)SC(C)=O → CCC(C(C)=O)C(F)=S ([1,3] shift of a group)

Start (Å)
C 1.7 0.4 1.6
C 0.8 -0.8 1.7
C 0.9 -1.6 0.4
C 0.0 -1.6 -0.6
F 0.3 -2.3 -1.7
S -1.5 -0.9 -0.6
C -1.1 0.7 -1.4
C -2.3 1.6 -1.7
O 0.1 1.0 -1.7
H 1.6 1.0 2.6
H 1.4 1.1 0.8
H 2.7 0.2 1.5
H -0.2 -0.5 1.8
H 1.1 -1.4 2.5
H 1.8 -2.1 0.2
H -1.9 2.5 -2.1
H -2.9 1.1 -2.4
H -2.8 1.8 -0.8

Saddle point (Å), 42.8 kcal/mol above the start
C 1.0 0.9 1.7
C 0.2 -0.4 1.4
C 0.6 -1.0 0.1
C -0.2 -1.8 -0.7
F 0.4 -2.6 -1.6
S -1.9 -1.7 -0.8
C -0.5 -0.0 -1.7
C -1.1 1.2 -1.1
O 0.0 -0.2 -2.8
H 0.8 1.3 2.6
H 0.8 1.7 0.9
H 2.1 0.7 1.6
H -0.8 -0.2 1.4
H 0.5 -1.1 2.2
H 1.7 -1.1 -0.2
H -0.4 2.0 -1.1
H -2.0 1.4 -1.7
H -1.4 1.0 -0.1

Product (Å), -3.5 kcal/mol from the start
C 1.4 0.6 1.7
C 0.2 -0.2 1.3
C 0.2 -0.7 -0.2
C -0.8 -1.7 -0.5
F -0.6 -2.1 -1.8
S -2.0 -2.3 0.3
C 0.2 0.5 -1.1
C -1.2 1.0 -1.5
O 1.2 1.0 -1.6
H 1.3 0.9 2.7
H 1.5 1.5 1.0
H 2.3 0.0 1.6
H -0.7 0.3 1.4
H 0.1 -1.1 1.9
H 1.2 -1.2 -0.4
H -1.1 2.0 -1.9
H -1.6 0.4 -2.2
H -1.8 1.1 -0.6

Bond lengths, start to saddle to product (Å; atoms in order): S6-C7 1.81, 2.44, 3.83; C3-C7 3.54, 2.31, 1.54


C#CCP → C1=CPC1

Start (Å)
P -1.4 -1.1 -0.2
C -0.2 0.1 -0.8
C 0.8 0.6 0.1
C 1.7 0.9 0.9
H -1.7 -0.5 1.0
H -0.4 -1.9 0.4
H -0.8 1.0 -1.2
H 0.2 -0.3 -1.7
H 2.4 1.2 1.5

Saddle point (Å), 54.8 kcal/mol above the start
P -1.2 -0.9 0.1
C -0.0 0.2 -0.8
C 0.8 0.7 0.3
C 0.6 0.4 1.5
H -0.8 -0.4 1.4
H -0.3 -2.0 0.2
H -0.6 1.0 -1.3
H 0.5 -0.3 -1.6
H 1.7 1.4 0.1

Product (Å), -15.3 kcal/mol from the start
P -1.1 -0.9 0.0
C 0.1 0.2 -1.0
C 0.6 0.7 0.3
C -0.1 -0.0 1.2
H -0.0 -0.0 2.3
H -0.5 -2.1 -0.1
H -0.4 1.0 -1.6
H 0.8 -0.4 -1.6
H 1.3 1.5 0.5

Bond lengths, start to saddle to product (Å; atoms in order): P1-H5 1.41, 1.48, 2.69; C4-H9 1.06, 2.07, 2.20; P1-C4 3.82, 2.65, 1.83; C3-H9 2.27, 1.09, 1.08; C4-H5 3.64, 1.58, 1.08


CC(C#CCl)(CF)ON → CC(=C=CCl)CF.N=O

Start (Å)
C -0.6 -0.4 -1.3
C -0.2 -0.1 0.1
C 0.5 1.1 0.3
C 1.1 2.2 0.4
Cl 1.9 3.6 0.5
C -1.5 -0.1 0.9
F -1.3 0.3 2.2
O 0.5 -1.2 0.7
N 1.8 -1.3 0.3
H 0.3 -0.5 -1.9
H -1.2 -1.3 -1.4
H -1.2 0.4 -1.8
H -2.0 -1.1 0.9
H -2.2 0.6 0.5
H 1.8 -1.4 -0.8
H 2.3 -0.4 0.4

Saddle point (Å), 41.4 kcal/mol above the start
C -1.0 -0.2 -1.5
C -0.6 0.2 -0.1
C 0.3 1.2 0.1
C 1.5 1.4 0.4
Cl 2.6 2.7 0.5
C -1.6 -0.1 1.0
F -1.2 0.4 2.2
O 0.8 -1.3 0.4
N 2.0 -1.0 0.5
H -0.1 -0.1 -2.2
H -1.2 -1.3 -1.5
H -1.8 0.3 -1.9
H -1.6 -1.2 1.0
H -2.6 0.2 0.7
H 2.4 -1.0 -0.5
H 2.1 0.2 0.8

Product (Å), +13.7 kcal/mol from the start
C -0.9 -0.2 -1.3
C -0.6 0.4 -0.0
C 0.6 0.9 0.3
C 1.8 1.3 0.6
Cl 2.3 2.9 0.3
C -1.7 0.4 1.0
F -1.3 1.0 2.2
O 1.0 -2.8 -0.2
N 1.8 -2.0 0.1
H -0.1 -0.1 -2.0
H -1.1 -1.3 -1.2
H -1.8 0.2 -1.8
H -2.0 -0.6 1.2
H -2.5 1.0 0.6
H 2.0 -1.4 -0.8
H 2.6 0.7 1.1

Bond lengths, start to saddle to product (Å; atoms in order): C2-O8 1.43, 2.16, 3.58; N9-H16 1.02, 1.23, 2.93; C4-H16 2.87, 1.37, 1.08